[R]CN=C=O ([1,3] hydrogen shift): calculated barriers for 23 substituents R (gas phase, electronic energies; closed-shell steps only; lowest routes found)

R = tert-butyl: CC(C)(C)CN=C=O → CC(C)(C)/C=N/C=O

R,barrier / kcal/mol,reaction energy / kcal/mol
chloro,81.2 ± 0.3,16.8 ± 0.3
cyano,89.2 ± 0.5,20.0 ± 0.4
difluoromethyl,91.4 ± 0.5,20.7 ± 0.5
chloromethyl,86.6 ± 0.4,18.2 ± 0.4
amino,61.2 ± 0.4,1.9 ± 0.4
methoxy,64.7 ± 0.5,3.5 ± 0.4
bromo,82.5 ± 0.3,18.4 ± 0.3
ethynyl,83.2 ± 0.4,15.7 ± 0.4
methylthio,71.7 ± 0.4,9.8 ± 0.4
tert-butyl,81.4 ± 0.6,17.4 ± 0.6
methyl,82.1 ± 0.4,15.2 ± 0.3
dimethylphosphino,82.3 ± 0.5,15.9 ± 0.5
trimethylsilyl,84.9 ± 0.6,18.0 ± 0.6
hydroxy,65.0 ± 0.3,4.1 ± 0.3
dimethylamino,58.1 ± 0.5,0.1 ± 0.5
H,89.8 ± 0.3,20.1 ± 0.3
fluoromethyl,85.6 ± 0.4,19.1 ± 0.4
2-hydroxyethyl,81.1 ± 0.5,15.8 ± 0.5
silyl,88.1 ± 0.4,20.7 ± 0.3
mercapto,75.8 ± 0.4,12.2 ± 0.3
fluoro,77.5 ± 0.3,14.0 ± 0.3
trifluoromethoxy,77.3 ± 0.7,13.3 ± 0.6
aminomethyl,83.8 ± 0.5,17.7 ± 0.4